Loss of hydrogen fluoride: 6 computed examples (electronic energies, gas phase; products apart; closed-shell steps only; ±3 kJ/mol)

(barrier, reaction energy; kJ/mol)
O=C=N[C@H]1C[C@@H](F)NS1 → F.O=C=NC1CC=NS1: 180, 19
O=C=N[C@H]1C[C@@H](F)NS1 → F.O=C=NC1C=CNS1: 197, 60
FC1(Br)N=CCCS1 → BrC1=NC=CCS1.F: 213, 24
CC(SC(=O)Br)C(=O)F → CC(=C=O)SC(=O)Br.F: 249, 115
O[C@H]1N=CC[C@@H]1F → F.OC1=CCC=N1: 281, 26
F[C@]1(Cl)CCCC[C@H]1CBr → ClC1=CCCCC1CBr.F: 291, 69